Calculated reactions (electronic energies, gas phase; closed-shell steps only; machine-learned potential)

Reactions of OC(=S)C1=C2CCC1NCO2

| product | barrier (kcal/mol) |
|---|---|
| OC(=S)C1=CNCOC12CC2 | 17.6 ± 0.8 |
| OC(=S)[C@@H]1C2=[O+][CH-]N[C@@H]1CC2 | 32.1 ± 2.2 |

---

Reactions of C=CCC(C)C(=S)OC

| product | barrier (kcal/mol) |
|---|---|
| C=CC.C=CC(=S)OC | 54.6 ± 0.6 |
| COC1=C(C)CCCS1 | 63.0 ± 0.6 |
| C=CC/C(C)=C(\S)OC | 65.5 ± 0.6 |
| CO[C@@]1(S)C=CC[C@@H]1C | 69.2 ± 0.7 |
| C=CCC(C)=C=S.CO | 89.2 ± 0.6 |
| COC(=S)C1CCCC1 | 104.2 ± 0.7 |

---

Reactions of CC1CC(=C=O)/C(=C\N)NO1

| product | barrier (kcal/mol) |
|---|---|
| CC1CC(C=O)=C(C=N)NO1 | 33.6 ± 0.8 |
| CC(=O)CC(=C=O)C(=N)CN | 34.4 ± 0.8 |
| C[C@@H]1CC(=C=O)C(=N)[C@H](N)O1 | 36.3 ± 2.1 |
| C[C@@H]1CC2=C(O)[C@@]2(C=N)NO1 | 55.9 ± 0.8 |

---

Reactions of CC(C)(S)/C(Br)=C\S

| product | barrier (kcal/mol) |
|---|---|
| CC(C)=C(Br)C=S.S | 29.7 ± 0.6 |
| CC(C)(S)C(Br)C=S | 57.1 ± 0.6 |
| C.C/C(S)=C(\Br)C=S | 64.0 ± 0.6 |
| Br.CC(C)(S)C#CS | 64.0 ± 0.6 |

---

Reactions of NC(C=O)CS

| product | barrier (kcal/mol) |
|---|---|
| N[C@@H]1CS[C@@H]1O | 44.8 ± 0.4 |
| N/C(=C/O)CS | 51.5 ± 0.4 |
| O[C@@H](S)[C@H]1CN1 | 66.9 ± 0.4 |

---

Reactions of CCO[C@@H]1C(S)=N[C@@H]1O

| product | barrier (kcal/mol) |
|---|---|
| CCO/C=C(S)\N=C\O | 31.1 ± 0.6 |
| CCO[C@@H]1C(=S)N[C@@H]1O | 35.8 ± 0.6 |
| CCOC(C=O)C(=N)S | 58.0 ± 0.7 |
| CCOC1C=NC1=S.O | 62.1 ± 0.6 |
| CCOCC(O)N=C=S | 68.9 ± 0.7 |

---

Reactions of C[C@@H]1O[C@H](C)S[C@H]1Br

| product | barrier (kcal/mol) |
|---|---|
| C=CO[C@@H](C)[C@@H](S)Br | 62.1 ± 0.6 |
| C[C@H]1O[C@H]([C@@H](C)Br)S1 | 66.4 ± 0.6 |
| C=C[C@H](Br)S[C@@H](C)O | 68.7 ± 0.6 |

---

Reactions of CC1(C)OCCCO1

| product | barrier (kcal/mol) |
|---|---|
| C=C(C)OCCCO | 66.0 ± 0.3 |
| C=CCOC(C)(C)O | 80.5 ± 0.3 |
| CC1COCCCO1 | 107.7 ± 0.3 |